N#CCl with 6 partners: lowest computed barriers found (gas phase, no zero-point energy; relative to separate molecules; from a machine-learned potential)

ozone: ClC1=NOOO1, barrier 0.87 ± 0.02 eV, ΔE -0.86 ± 0.02 eV
hydroxyborane: OB/N=C/Cl, barrier 0.90 ± 0.02 eV, ΔE -1.90 ± 0.02 eV
1,3-butadiene: ClC1=NCC=CC1, barrier 1.13 ± 0.02 eV, ΔE -1.59 ± 0.02 eV
phenol: N=C(Cl)C1C=CC=CC1=O, barrier 1.22 ± 0.03 eV, ΔE -0.02 ± 0.03 eV
2-methoxybutadiene: COC1=CCC(Cl)=NC1, barrier 1.24 ± 0.03 eV, ΔE -1.59 ± 0.03 eV
methanol: COC(=N)Cl, barrier 2.02 ± 0.02 eV, ΔE -1.05 ± 0.02 eV